Computed reactant, transition state and product (gas phase, no zero-point energy; ±2 kJ/mol)

CN1COC(F)/C1=C/N → C[NH+]1COC(F)/C1=C/[NH-] ([1,4] hydrogen shift)

18
reactant, positions in Å
C 1.49 -1.02 -0.06
N 0.04 -0.79 -0.20
C -0.74 -1.52 0.76
O -1.00 -0.65 1.88
C -0.66 0.64 1.53
F 0.46 1.02 2.28
C -0.32 0.56 0.08
C -0.37 1.53 -0.84
N 0.03 1.34 -2.15
H 2.01 -0.35 -0.73
H 1.84 -0.83 0.96
H 1.71 -2.04 -0.34
H -0.22 -2.41 1.12
H -1.71 -1.80 0.34
H -1.44 1.34 1.81
H -0.64 2.53 -0.55
H -0.43 1.93 -2.82
H 0.02 0.37 -2.42

18
transition state, 132 kJ/mol above the reactant
C 1.65 -0.94 -0.10
N 0.25 -0.52 -0.26
C -0.72 -1.30 0.52
O -0.92 -0.62 1.74
C -0.50 0.73 1.59
F 0.53 0.90 2.52
C -0.05 0.84 0.20
C -0.55 1.54 -0.87
N -0.43 0.93 -2.04
H 2.27 -0.24 -0.65
H 1.93 -0.93 0.95
H 1.78 -1.94 -0.51
H -0.35 -2.30 0.73
H -1.65 -1.34 -0.05
H -1.29 1.41 1.90
H -1.01 2.52 -0.75
H -0.83 1.39 -2.84
H -0.05 -0.26 -1.40

18
product, 122 kJ/mol relative to the reactant
C 1.70 -0.98 -0.03
N 0.31 -0.53 -0.27
C -0.71 -1.29 0.48
O -0.88 -0.61 1.69
C -0.47 0.75 1.52
F 0.51 0.94 2.49
C 0.02 0.86 0.15
C -0.61 1.53 -0.91
N -0.59 1.00 -2.11
H 2.36 -0.30 -0.58
H 1.91 -0.91 1.03
H 1.82 -2.00 -0.39
H -0.39 -2.31 0.69
H -1.62 -1.28 -0.12
H -1.28 1.43 1.79
H -1.08 2.48 -0.69
H -1.04 1.59 -2.80
H 0.08 -0.49 -1.29

Bond lengths, start to saddle to product (Å; atoms in order): N9–H18 1.01, 1.40, 1.83; N2–H18 2.51, 1.21, 1.05


CN(CBr)C(=O)O → C=[N+](C)C(=O)O.[Br-] (dissociation)

13
reactant, positions in Å
C -1.04 0.84 -0.53
N -0.16 -0.21 -0.03
C 0.52 -1.01 -0.98
Br 1.93 -0.01 -1.96
C 0.38 -0.16 1.23
O 1.26 -0.89 1.63
O -0.21 0.78 1.99
H -1.73 1.14 0.25
H -1.60 0.43 -1.37
H -0.47 1.70 -0.87
H 1.04 -1.82 -0.49
H -0.15 -1.35 -1.75
H 0.22 0.71 2.85

13
transition state, 164 kJ/mol above the reactant
C -1.14 0.72 -0.57
N -0.25 -0.35 -0.11
C -0.06 -1.43 -0.75
Br 2.21 0.93 -1.04
C 0.63 -0.12 1.07
O 1.28 -1.00 1.52
O 0.30 1.04 1.61
H -1.81 0.98 0.23
H -1.68 0.35 -1.43
H -0.50 1.55 -0.85
H 0.69 -2.12 -0.37
H -0.62 -1.61 -1.65
H 0.95 1.23 2.30

13
product, 162 kJ/mol relative to the reactant
C -1.08 0.73 -0.64
N -0.20 -0.34 -0.17
C -0.20 -1.51 -0.66
Br 2.20 1.10 -0.77
C 0.77 -0.07 0.94
O 1.41 -0.97 1.39
O 0.31 1.01 1.59
H -1.79 0.96 0.15
H -1.60 0.39 -1.53
H -0.46 1.59 -0.86
H 0.50 -2.22 -0.24
H -0.85 -1.74 -1.49
H 0.97 1.23 2.26

Bond lengths, start to saddle to product (Å; atoms in order): C3–Br4 1.98, 3.28, 3.55